Computed reactant, transition state and product (gas phase, no zero-point energy; from a machine-learned potential, ±1.4 kcal/mol)

C=CC[C@@H](S)S[C@H](F)Cl → C[C@H]1C[C@H](S[C@H](F)Cl)S1

Reactant (Å):
C -1.51 1.11 1.98
C -2.05 0.39 1.01
C -1.36 -0.22 -0.18
C 0.16 -0.10 -0.19
S 0.99 -1.11 1.07
S 0.69 -0.50 -1.89
C 2.43 -0.13 -1.72
F 2.64 1.19 -1.45
Cl 3.22 -0.54 -3.25
H -2.12 1.52 2.77
H -0.45 1.32 2.03
H -3.12 0.21 1.03
H -1.75 0.26 -1.08
H -1.63 -1.28 -0.26
H 0.47 0.92 0.02
H 0.55 -2.28 0.61
H 2.89 -0.71 -0.93

Transition state (Å), 52 kcal/mol above it:
C -1.35 0.78 2.05
C -1.84 -0.04 0.97
C -1.29 0.17 -0.39
C 0.25 0.03 -0.35
S 0.82 -1.02 1.02
S 0.67 -0.70 -1.97
C 2.45 -0.70 -1.82
F 2.94 0.57 -1.77
Cl 3.11 -1.52 -3.23
H -1.89 0.67 2.99
H -1.24 1.83 1.77
H -2.57 -0.82 1.15
H -1.54 1.16 -0.77
H -1.70 -0.57 -1.08
H 0.76 0.99 -0.29
H -0.28 0.42 2.19
H 2.76 -1.22 -0.92

Product (Å), at -6 kcal/mol:
C -1.35 0.93 2.08
C -1.38 -0.16 1.02
C -1.21 0.35 -0.42
C 0.29 0.02 -0.54
S 0.20 -1.11 0.91
S 0.72 -0.67 -2.13
C 2.46 -0.95 -1.81
F 3.13 0.23 -1.63
Cl 3.16 -1.81 -3.18
H -1.29 0.50 3.08
H -2.26 1.53 2.02
H -2.23 -0.82 1.16
H -1.46 1.39 -0.58
H -1.78 -0.27 -1.12
H 0.94 0.87 -0.33
H -0.49 1.58 1.94
H 2.61 -1.55 -0.92

Changing bonds at start, saddle and product (Å; atoms numbered as listed): S5–H16 1.34, 2.16, 2.95; C1–H16 4.20, 1.14, 1.09; C2–S5 3.39, 2.84, 1.85